Calculated reactions, lowest barriers found (gas phase, electronic energies; relative to separate molecules; products apart, ions in contact; closed-shell steps only; from a machine-learned potential)

From O[C@]1([C@H]2CO2)CCO1
* O=C(CCO)C1CO1, Ea = 171 ± 1 kJ/mol   reaction energy -57 ± 1 kJ/mol
* O=CCC1(O)CCO1, Ea = 259 ± 8 kJ/mol   reaction energy -94 ± 1 kJ/mol
* C=C.O=C(O)C1CO1, Ea = 304 ± 2 kJ/mol   reaction energy -18 ± 1 kJ/mol  (retro-[2+2] cycloaddition)


From CCOONC
* CC[O-].C[NH+]=O, Ea = 68 ± 9 kJ/mol   reaction energy 67 ± 9 kJ/mol  (dissociation)


From O=C(Br)C1OC1=O
* O=C=CBr.O=C=O, Ea = 100 ± 2 kJ/mol   reaction energy -99 ± 2 kJ/mol  (loss of carbon dioxide)
* O=CC(=O)Br.[C-]#[O+], Ea = 118 ± 2 kJ/mol   reaction energy -47 ± 2 kJ/mol  (retro-[2+1] cycloaddition)
* O=C=COC(=O)Br, Ea = 157 ± 2 kJ/mol   reaction energy -2 ± 2 kJ/mol
* O=C1O[C@]2(Br)O[C@H]12, Ea = 232 ± 2 kJ/mol   reaction energy 105 ± 2 kJ/mol


From C[O+]=C(C)C
* C=[O+]C(C)C, Ea = 236 ± 1 kJ/mol   reaction energy 76 ± 1 kJ/mol  ([1,3] hydrogen shift)
* CC/C=[O+]/C, Ea = 263 ± 1 kJ/mol   reaction energy 47 ± 1 kJ/mol
* C.C=C=[O+]C, Ea = 318 ± 1 kJ/mol   reaction energy 238 ± 1 kJ/mol  (loss of methane)


From C=CC(N=C)C(=C)C
* C=CC1NCCC1=C, Ea = 263 ± 2 kJ/mol   reaction energy -52 ± 2 kJ/mol
* C=NC1CCCC1=C, Ea = 284 ± 9 kJ/mol   reaction energy -68 ± 2 kJ/mol
* C=C[C@]1(N=C)C[C@H]1C, Ea = 421 ± 9 kJ/mol   reaction energy 22 ± 2 kJ/mol


From CC1(Br)C=N1.COC(F)N=N
* CO[C@H](F)N1N=C[C@](C)(Br)N1, Ea = 181 ± 9 kJ/mol   reaction energy -197 ± 3 kJ/mol